Calculated reaction path (electronic energies, gas phase; from a machine-learned potential, ±0.4 kcal/mol)

NC(N)=C(N)SCO → C=O.NC(=[NH2+])C(N)[S-] (loss of formaldehyde)

17
reactant, positions in Å
N -1.643 1.219 -1.258
C -0.425 0.729 -0.826
N 0.439 0.396 -1.858
C -0.134 0.592 0.495
N -1.188 0.835 1.436
S 1.505 0.218 1.011
C 1.385 -1.589 1.144
O 1.208 -2.236 -0.087
H -2.007 0.739 -2.066
H -2.306 1.270 -0.499
H 1.379 0.216 -1.536
H 0.415 1.058 -2.618
H -1.311 0.047 2.057
H -0.977 1.634 2.020
H 0.580 -1.826 1.843
H 2.331 -1.930 1.559
H 0.426 -1.860 -0.505

17
transition state, 22.3 kcal/mol above the reactant
N -1.494 1.067 -1.452
C -0.315 0.688 -0.984
N 0.763 0.680 -1.749
C -0.245 0.194 0.383
N -1.455 0.518 1.124
S 1.344 0.339 1.144
C 1.450 -1.715 1.324
O 0.440 -2.208 0.656
H -1.647 1.329 -2.406
H -2.245 1.027 -0.777
H 1.629 0.452 -1.278
H 0.738 0.892 -2.727
H -1.703 -0.279 1.694
H -1.279 1.287 1.757
H 1.429 -1.827 2.412
H 2.449 -1.894 0.916
H -0.179 -1.039 0.278

17
product, 14.8 kcal/mol relative to the reactant
N -1.339 1.081 -1.697
C -0.137 0.771 -1.267
N 0.973 0.991 -1.924
C -0.041 0.058 0.064
N -1.277 0.320 0.804
S 1.520 0.440 0.877
C 0.853 -2.114 2.134
O -0.238 -2.418 1.692
H -1.514 1.566 -2.557
H -2.067 0.905 -1.011
H 1.802 0.856 -1.329
H 1.006 1.464 -2.808
H -1.458 -0.498 1.373
H -1.082 1.078 1.448
H 0.964 -1.505 3.038
H 1.780 -2.479 1.676
H -0.067 -1.005 -0.202

Bond lengths, start to saddle to product (Å; atoms in order): S6–C7 1.82, 2.06, 2.92; O8–H17 0.96, 1.38, 2.37; C4–H17 2.71, 1.24, 1.10


C[C@H]1C(=O)[C@]2(C)C[C@H]12 → C/C=C/CC(C)=C=O

18
reactant, positions in Å
C -0.876 -0.315 -2.220
C -0.615 -0.833 -0.820
C 0.865 -0.642 -0.421
O 1.887 -0.858 -1.016
C 0.553 0.214 0.758
C 1.384 1.347 1.267
C -0.492 -0.489 1.602
C -0.941 0.123 0.331
H -0.392 -0.954 -2.957
H -1.944 -0.290 -2.430
H -0.479 0.693 -2.339
H -1.014 -1.841 -0.687
H 0.784 2.008 1.892
H 1.795 1.926 0.442
H 2.216 0.978 1.867
H -0.481 -1.568 1.700
H -0.724 0.046 2.512
H -1.633 0.950 0.276

18
transition state, 25.2 kcal/mol above the reactant
C -1.179 -0.483 -2.321
C -0.890 -0.704 -0.867
C 0.782 -0.032 -0.495
O 1.485 0.148 -1.456
C 0.760 0.216 0.868
C 1.914 0.765 1.638
C -0.604 -0.085 1.438
C -1.231 0.218 0.126
H -0.336 -0.826 -2.919
H -2.071 -1.027 -2.628
H -1.323 0.575 -2.530
H -0.808 -1.738 -0.542
H 1.596 1.632 2.222
H 2.707 1.080 0.964
H 2.322 0.035 2.340
H -0.769 -1.107 1.784
H -0.865 0.616 2.228
H -1.595 1.211 -0.099

18
product, 0.0 kcal/mol relative to the reactant
C -2.155 -0.802 -2.236
C -1.385 -0.881 -0.958
C 1.800 0.688 -0.389
O 2.254 0.841 -1.454
C 1.299 0.528 0.816
C 2.156 0.749 2.033
C -0.137 0.084 0.985
C -0.937 0.173 -0.278
H -1.625 -1.314 -3.040
H -3.128 -1.285 -2.137
H -2.312 0.232 -2.535
H -1.179 -1.875 -0.568
H 1.747 1.551 2.649
H 3.177 1.015 1.767
H 2.192 -0.156 2.642
H -0.161 -0.941 1.367
H -0.589 0.717 1.754
H -1.124 1.172 -0.662

Changing bonds at start, saddle and product (Å; atoms numbered as listed): C2–C3 1.54, 1.84, 3.60; C5–C8 1.56, 2.12, 2.51